Loss of ammonia, calculated (gas phase, electronic energies; products apart; closed-shell steps only)

barrier, reaction energy in kJ/mol
CS/C=N/N | CSC#N.N | 225 ± 1 | -66 ± 2
CO[Si](F)(C#CBr)CCN | C=C[Si](F)(C#CBr)OC.N | 243 ± 3 | 65 ± 3
N/N=C/C(F)(F)F | N.N#CC(F)(F)F | 248 ± 2 | -29 ± 2
CCC(N)(CPC)S[SiH3] | CC/C(=C\PC)S[SiH3].N | 280 ± 3 | 66 ± 3
C=C(C(=N)N)N(ON)C(C)O | C=C(C#N)N(ON)C(C)O.N | 287 ± 3 | 64 ± 3